Calculated reactions, lowest barriers found (gas phase, electronic energies; relative to separate molecules; closed-shell steps only; ±4 kJ/mol)

reactant: C=CCC=C=O.NC#CC(=O)S
product: CC(CC=C=O)C(=C=N)C(=O)S
barrier: 99 kJ/mol
reaction energy: -181 kJ/mol

reactant: C=CCC=C=O.NC#CC(=O)S
product: C=CCCC(=O)OC(S)=C=C=N
barrier: 100 kJ/mol
reaction energy: -74 kJ/mol

reactant: C=CCC=C=O.NC#CC(=O)S
product: C=CCC1C(=O)OC(S)=C=C1N
barrier: 104 kJ/mol
reaction energy: -102 kJ/mol

reactant: C=CCC=C=O.NC#CC(=O)S
product: C=CC/C=C1/OC(N)=C=C(S)O1
barrier: 109 kJ/mol
reaction energy: 2 kJ/mol

reactant: C=CCC=C=O.NC#CC(=O)S
product: N/C(=C\C(=O)S)C/C=C/C=C=O
barrier: 124 kJ/mol
reaction energy: -246 kJ/mol

reactant: C=C=NSC.CN(C)C1=CNS1
product: C=C([N-]SC)[NH+]1C=C(N(C)C)S1
barrier: 67 kJ/mol
reaction energy: 48 kJ/mol

reactant: C=C=NSC.CN(C)C1=CNS1
product: C#CN(SC)C1(N(C)C)CNS1
barrier: 125 kJ/mol
reaction energy: -2 kJ/mol

reactant: CB1NC[C@H](C)[C@@H]1N
product: CBNCC(C)C=N
barrier: 285 kJ/mol
reaction energy: 66 kJ/mol

reactant: CB1NC[C@H](C)[C@@H]1N
product: CC1=C[B-](C)(N)[NH2+]C1
barrier: 370 kJ/mol
reaction energy: 13 kJ/mol

reactant: CB1NC[C@H](C)[C@@H]1N
product: CCCNB(C)C=N
barrier: 404 kJ/mol
reaction energy: 49 kJ/mol

reactant: CB1NC[C@H](C)[C@@H]1N
product: C=C(C)C(N)B(C)N
barrier: 419 kJ/mol
reaction energy: 24 kJ/mol